Easiest reactions found, calculated (electronic energies, gas phase; products apart; ±2 kJ/mol)

From COC(C)(C#N)CS
→ C=S.COC(C)=C=N: barrier 228 kJ/mol, ΔE = 237 kJ/mol
→ COC1(C)[C]NSC1: barrier 249 kJ/mol, ΔE = 168 kJ/mol
→ C=O.CC(=C=N)CS: barrier 257 kJ/mol, ΔE = 147 kJ/mol  (loss of formaldehyde)
→ COC1(C)CSC1=N: barrier 279 kJ/mol, ΔE = 20 kJ/mol
→ C=C(C#N)CS.CO: barrier 295 kJ/mol, ΔE = 71 kJ/mol  (loss of methanol)
→ C=S.COC(C)C#N: barrier 448 kJ/mol, ΔE = 117 kJ/mol